[1,2] hydrogen shift, calculated barrier (electronic energies, gas phase; closed-shell steps only; from a machine-learned potential, ±0.6 kcal/mol)

(barrier; kcal/mol)
CSC1=NC(F)CC1=O | CSC1=C([O-])CC(F)=[NH+]1 | 76.5
CP/N=C(\C)N | C[P-]NC(C)=[NH2+] | 56.8
O/N=C1\CCN1C=S | [O-]NC1=[N+](C=S)CC1 | 61.5
COC1=CNC(Cl)=NO1 | COC1[C]NC(Cl)=NO1 | 59.4
C=C(CN=O)SC | C=C(/C=[NH+]\[O-])SC | 47.4
CC#Cc1c[nH]c(=O)o1 | CC#CC1[C]NC(=O)O1 | 62.7